Calculated reactions (gas phase, no zero-point energy; closed-shell steps only; ±0.6 kcal/mol)

reactant: CS/C(=C/[SH:1])[CH2:2][P:3](C)O
product: CSC(C=[S:1])=[CH2:2].C[PH:3]O
bonds: broken S1-H4, C2-P3; formed P3-H4
barrier: 54 kcal/mol

reactant: CS/[C:1](=C/[SH:2])CP(C)O
product: CS[CH:1](C=[S:2])CP(C)O
bonds: broken S2-H3; formed C1-H3
barrier: 63 kcal/mol

reactant: ClC[C@@H]1C[P:2]([SH:1])[C@H:3]1Br
product: ClCC(C[P:2]=[S:1])[CH2:3]Br
bonds: broken S1-H4, P2-C3; formed C3-H4
barrier: 56 kcal/mol

reactant: ClC[C@H]1[C@H](Br)[P:2]([SH:1])[CH2:3]1
product: ClC[C@@H]([C@H](Br)[P:2]=[S:1])[CH3:3]
bonds: broken S1-H4, P2-C3; formed C3-H4
barrier: 59 kcal/mol

reactant: C/C=C(\BO)[CH:1]([CH3:2])[Cl:3]
product: C/C=C(\BO)[CH:1]=[CH2:2].[ClH:3]
bonds: broken C1-Cl3, C2-H4; formed Cl3-H4
barrier: 51 kcal/mol

reactant: C[CH:2](/C(BO)=C/[CH3:1])[Cl:3]
product: C/[CH:2]=C(/BO)C=[CH2:1].[ClH:3]
bonds: broken C1-H4, C2-Cl3; formed Cl3-H4
barrier: 53 kcal/mol

reactant: CC(Cl)/[C:2](B[OH:3])=[CH:1]/C
product: C[C@@H](Cl)[C@:2]1([CH2:1]C)B[O:3]1
bonds: broken O3-H4; formed C1-H4, C2-O3
barrier: 66 kcal/mol